[1,3] hydrogen shift, calculated barrier and reaction energy (gas phase, no zero-point energy; closed-shell steps only; machine-learned potential)

(barrier, reaction energy; kJ/mol)
- FCC1(S)C=CNN1 → FCC1([S-])C=CN[NH2+]1: 133 ± 2, 74 ± 2
- C[C@@]1(N)[C@@H](N)[C@@]1(N)O → C[C@@]1(N)[C@@H](N)[C@@]1([NH3+])[O-]: 172 ± 2, 103 ± 2
- C/C(=C\N)PO → C/C(CN)=P\O: 192 ± 2, 11 ± 2
- C#CC(=C)C#CC(N)=O → C#CC(=C)C#CC(=N)O: 194 ± 3, 46 ± 3
- C=CC(O)=C=C(CN)CF → C=CC(=O)/C=C(/CN)CF: 198 ± 3, -99 ± 3
- NC(=O)C1(F)CC1 → N=C(O)C1(F)CC1: 200 ± 2, 56 ± 2
- C=C(O)/C=C(/O)CC → CC/C(O)=C\C(C)=O: 215 ± 1, -59 ± 1
- CCC(N)(F)C(Cl)=C=NO → CCC(N)(F)/C(Cl)=C\N=O: 250 ± 3, -2 ± 3
- CCCC(=O)O[O-] → CC/C=C(/O)O[O-]: 260 ± 1, 136 ± 1
- CCON(C[SiH3])CCC(O)=S → CCO[NH+](C[SiH2-])CCC(O)=S: 266 ± 3, 213 ± 3
- CS(=O)(=O)CC#N → C=S(=O)(O)CC#N: 269 ± 2, 190 ± 2
- CC#CN/C=C\C → CC#C/N=C/CC: 285 ± 2, -22 ± 2
- CC(C)(C)CC(=O)O[O-] → CC(C)(C)/C=C(\[O-])[OH+][O-]: 286 ± 2, 157 ± 2
- CCC(=O)COC=S → CCC(=O)/C=[O+]/C[S-]: 303 ± 2, 221 ± 9
- C=C(NC)C(CC)C(=N)Br → CC/C(C(=N)Br)=C(/C)NC: 318 ± 3, 4 ± 3